Lowest calculated barriers found (electronic energies, gas phase; reactants and products apart; closed-shell steps only; machine-learned potential)

C=C(Cl)[C@H](N)N[C@@H](C)N
1. C/C(Cl)=C\N.CC(=N)N; Ea = 45.3 ± 0.6 kcal/mol, ΔE = -0.2 ± 0.6 kcal/mol
2. C=C(Cl)/C=N/C(C)N.N; Ea = 54.0 ± 0.6 kcal/mol, ΔE = 9.2 ± 0.6 kcal/mol
3. C=C(Cl)C=N.CC(N)N; Ea = 54.6 ± 0.7 kcal/mol, ΔE = 14.4 ± 0.6 kcal/mol
4. C=C(Cl)C(N)/N=C/C.N; Ea = 57.8 ± 0.6 kcal/mol, ΔE = 11.0 ± 0.6 kcal/mol
5. C=C(Cl)/C=N\C(C)N.N; Ea = 60.6 ± 0.6 kcal/mol, ΔE = 15.7 ± 0.6 kcal/mol
6. C#C[C@H](N)N[C@@H](C)N.Cl; Ea = 70.8 ± 0.6 kcal/mol, ΔE = 34.0 ± 0.6 kcal/mol
7. C[C@@H](N)N1[C@@H](N)[C@]1(C)Cl; Ea = 74.3 ± 0.6 kcal/mol, ΔE = 5.9 ± 0.6 kcal/mol
C=P(C)(C)C.CC1=CCC1
1. CC1=CCC1P(C)(C)(C)C; Ea = 36.4 ± 0.7 kcal/mol, ΔE = 1.7 ± 0.7 kcal/mol
2. CC1=CC(P(C)(C)(C)C)C1; Ea = 41.1 ± 0.8 kcal/mol, ΔE = 1.9 ± 0.7 kcal/mol
3. CC12CCC1CP2(C)(C)C; Ea = 49.1 ± 2.1 kcal/mol, ΔE = -9.7 ± 0.7 kcal/mol
BO.CCC1=CCC1
1. CC[C@H]1CC[C@@H]1BO; Ea = 10.9 ± 0.6 kcal/mol, ΔE = -34.8 ± 0.6 kcal/mol
2. CCC1(BO)CCC1; Ea = 13.4 ± 0.6 kcal/mol, ΔE = -33.6 ± 0.6 kcal/mol
3. CCC1=CCC1BO.[H][H]; Ea = 42.8 ± 0.6 kcal/mol, ΔE = 2.2 ± 0.6 kcal/mol
4. BOC1(CC)CCC1; Ea = 45.5 ± 0.6 kcal/mol, ΔE = -20.4 ± 0.6 kcal/mol
5. CC[C@H]1CC[C@H]1BO; Ea = 65.6 ± 0.6 kcal/mol, ΔE = -33.9 ± 0.6 kcal/mol
CCC(C)(CC)CCF
1. C=CC(C)(CC)CC.F; Ea = 61.6 ± 0.6 kcal/mol, ΔE = 11.3 ± 0.6 kcal/mol
2. CCC1(CC)CCC1.F; Ea = 94.2 ± 0.6 kcal/mol, ΔE = 13.6 ± 0.6 kcal/mol
C1=C(C2CO2)CC1.NN
1. NNC(CO)C1=CCC1; Ea = 39.9 ± 0.6 kcal/mol, ΔE = -33.7 ± 0.6 kcal/mol
2. NNCC(O)C1=CCC1; Ea = 48.5 ± 0.6 kcal/mol, ΔE = -33.6 ± 0.6 kcal/mol
3. NNC1(C2CO2)CCC1; Ea = 49.3 ± 0.6 kcal/mol, ΔE = -24.9 ± 0.6 kcal/mol
CN(C)SC#N.COC(S)=C=S
1. COC(=S)C(=S)C(=N)SN(C)C; Ea = 14.5 ± 0.8 kcal/mol, ΔE = -33.0 ± 0.8 kcal/mol
2. COC(=C=S)SC(=N)SN(C)C; Ea = 43.5 ± 0.8 kcal/mol, ΔE = -13.3 ± 0.8 kcal/mol
C#CC1=CCC1.CNC
1. C#C[C@H]1CC[C@@H]1N(C)C; Ea = 40.4 ± 0.6 kcal/mol, ΔE = -24.6 ± 0.6 kcal/mol
CC1=C[C@H](C)C2=C[C@]1(C)CS2
1. CC1=C[C@H](C)C2=[S+][CH-][C@@]1(C)C2; Ea = 48.0 ± 0.8 kcal/mol, ΔE = 10.4 ± 2.2 kcal/mol
2. CC1=CC(C)=C2CC1(C)CS2; Ea = 61.6 ± 2.2 kcal/mol, ΔE = -14.3 ± 0.8 kcal/mol